Computed reactions, easiest found (electronic energies, gas phase; products apart; ±0.5 kcal/mol)

**COCSC(S)Cl**
- COCSC=S.Cl: reaction energy 5.2 kcal/mol; barrier 29.1 kcal/mol
- COCS.S=CCl: reaction energy 17.6 kcal/mol; barrier 44.2 kcal/mol
- C=S.COC(S)Cl: reaction energy 22.3 kcal/mol; barrier 75.5 kcal/mol
- C=O.CSC(S)Cl: reaction energy 8.6 kcal/mol; barrier 80.2 kcal/mol